Calculated reactions, lowest barriers found (gas phase, electronic energies; products apart; ±0.5 kcal/mol)

**CC1(NCCl)CC1**

| product | reaction energy (kcal/mol) | barrier (kcal/mol) | kind |
|---|---|---|---|
| C=NC1(C)CC1.Cl | 19 | 25 | loss of hydrogen chloride |
| CC/C(C)=N/CCl | -10 | 66 |  |
| CC/C(C)=[NH+]/[CH-]Cl | 24 | 73 |  |
| CC1([NH2+]CCl)[CH-]C1 | 77 | 79 | [1,3] hydrogen shift |
| C=N.CC1(Cl)CC1 | 22 | 85 |  |
| C=C1CC1.NCCl | 31 | 85 |  |